Easiest reactions found, calculated (gas phase, no zero-point energy; relative to separate molecules; ±0.7 kcal/mol)

Start: C#[N+][O-].O=C/C=C/C(F)F

| product | barrier (kcal/mol) | reaction energy (kcal/mol) | kind |
|---|---|---|---|
| O=C[C@H]1C=NO[C@@H]1C(F)F | 10.0 | -41.9 | [3+2] cycloaddition |